Loss of ethanol: 6 computed examples (gas phase, no zero-point energy; products apart; closed-shell steps only)

barrier, reaction energy in eV
CCON(CC)C(C)(C)CC>>C/C=N\C(C)(C)CC.CCO  2.71 ± 0.03  -0.60 ± 0.03
CCO[C@@](O)(C=S)[C@H](O)Br>>CCO.O=C(C=S)C(O)Br  2.21 ± 0.03  0.52 ± 0.03
NC(O)CCO>>CCO.NC=O  3.57 ± 0.02  0.11 ± 0.02
CCOCNC1CC1>>C=NC1CC1.CCO  2.57 ± 0.02  0.61 ± 0.02
C=C(OCC)[C@@H]1C[C@@H](C)O1>>C#C[C@@H]1C[C@@H](C)O1.CCO  3.64 ± 0.02  1.64 ± 0.02
NC(O)(CCO)COC(F)(F)F>>CCO.NC(=O)COC(F)(F)F  3.57 ± 0.04  -0.04 ± 0.04